[R]C(C=C)CCC=C: computed barriers against R (gas phase, electronic energies; lowest routes found; from a machine-learned potential)

R = trifluoromethoxy: C=CCCC(C=C)OC(F)(F)F → CC1CC=C(OC(F)(F)F)CC1

R,barrier / kcal/mol,reaction energy / kcal/mol
carboxy,43.2 ± 0.4,-29.1 ± 0.4
dihydroxyboryl,45.4 ± 0.7,-25.8 ± 0.7
ethyl,50.1 ± 0.4,-26.1 ± 0.4
bromo,52.8 ± 0.6,-24.4 ± 0.6
chloro,52.9 ± 0.6,-24.9 ± 0.6
trifluoromethoxy,54.3 ± 0.8,-24.5 ± 0.8